Computed activation energies (electronic energies, gas phase; relative to the pair in contact; ±0.6 kcal/mol)

reactant: CSC=[CH2:1].[O-][N+]([O-])=[CH2:2]
product: C/[S+]=C\[CH2:1][CH2:2]N([O-])[O-]
bonds: formed C1-C2
barrier: 17 kcal/mol

reactant: C=C[S:1][CH3:2].C=[N+]([O-])[O-:3]
product: C=C[S-:1].C=[N+]([O-])[O:3][CH3:2]
bonds: broken S1-C2; formed C2-O3
barrier: 32 kcal/mol